Easiest reactions found, calculated (gas phase, electronic energies; products apart)

product, reaction energy, barrier (kcal/mol)

# C=COC(/C=C/B(O)O)c1ccccc1
O=CCC(/C=C\c1ccccc1)B(O)O	-18.4 ± 1.1	35.8 ± 1.1  ([3,3] sigmatropic shift)

# C=COC(C#N)/C=C/N(C)C
CN(C)C(/C=C/C#N)CC=O	-16.6 ± 0.8	22.1 ± 0.8  ([3,3] sigmatropic shift)
C=COC(=C=N)/C=C/N(C)C	24.4 ± 0.8	97.6 ± 0.8  ([1,3] hydrogen shift)

# C=CO[C@H](/C=C/[C@@H]1CO1)OC
CO/C=C\[C@@H](CC=O)[C@@H]1CO1	-15.1 ± 0.5	29.3 ± 0.4  ([3,3] sigmatropic shift)
CO/C=C/[C@H](CC=O)[C@@H]1CO1	-12.6 ± 0.5	32.7 ± 0.4  ([3,3] sigmatropic shift)

# C=COC(/C=C\Br)CCl
O=CCC(Br)/C=C/CCl	-18.6 ± 0.6	31.0 ± 0.6  ([3,3] sigmatropic shift)
O=CCC(Br)/C=C\CCl	-18.1 ± 0.6	35.7 ± 0.6  ([3,3] sigmatropic shift)
C=C=O.ClC/C=C/CBr	1.8 ± 0.6	51.3 ± 0.6  (loss of ketene)
CC=O.ClCC=C=CBr	17.9 ± 0.6	55.5 ± 0.7  (loss of acetaldehyde)
C=COC(=C)/C=C\Br.Cl	14.3 ± 0.6	64.7 ± 0.6  (loss of hydrogen chloride)

# C=COC/C=C/CC(C)=O
C=CC(CC=O)CC(C)=O	-15.8 ± 0.4	33.2 ± 0.4  ([3,3] sigmatropic shift)
C=C=O.C=CCCC(C)=O	4.8 ± 0.4	50.9 ± 0.4  (loss of ketene)
C=C=O.C=COC/C=C/C	26.9 ± 0.4	89.7 ± 0.4  (loss of ketene)

# C=COC(C=C)C=C
C=C/C=C/CCC=O	-22.8 ± 0.3	30.4 ± 0.3  ([3,3] sigmatropic shift)
C=C/C=C\CCC=O	-20.7 ± 0.3	32.3 ± 0.3  ([3,3] sigmatropic shift)
C=C/C=C/C.C=C=O	-2.0 ± 0.3	46.9 ± 0.3  (loss of ketene)
C=C=CC=C.CC=O	12.3 ± 0.3	52.8 ± 0.3  (loss of acetaldehyde)
C=CC1=CCCCO1	-29.3 ± 0.3	63.2 ± 0.3
C#C.C=CO/C=C/C	35.8 ± 0.3	69.6 ± 0.3  (loss of acetylene)
C=C[C@H]1C=C[C@@H](C)O1	-20.4 ± 0.3	88.4 ± 0.3

# C=COC/C=C/C(=O)O
C=CC(CC=O)C(=O)O	-14.9 ± 0.4	36.3 ± 0.4  ([3,3] sigmatropic shift)
C=C=CC(=O)O.CC=O	17.1 ± 0.4	60.0 ± 0.4  (loss of acetaldehyde)
C=CCOC=C.O=C=O	-3.0 ± 0.4	73.1 ± 0.4  (loss of carbon dioxide)
C=COCC=C=C(O)O	44.7 ± 0.4	79.0 ± 0.4  ([1,3] hydrogen shift)
C=COCC=C=C=O.O	52.1 ± 0.4	86.5 ± 0.4  (loss of water)

# C=COC(S)C=C
O=CCC/C=C/S	-18.9 ± 0.5	29.1 ± 0.5  ([3,3] sigmatropic shift)
C=CC=S.CC=O	-0.5 ± 0.5	31.3 ± 0.5  (loss of acetaldehyde)
C=CC=S.C=CO	8.8 ± 0.5	43.6 ± 0.5
C=CO[C@H]1S[C@H]1C	-5.8 ± 0.5	52.2 ± 0.5
C=C=CS.CC=O	16.4 ± 0.5	54.0 ± 0.5  (loss of acetaldehyde)
C=CO[C@H]1S[C@@H]1C	-5.6 ± 0.5	56.0 ± 0.5